Calculated reactions and barriers (electronic energies, gas phase; reactants and products apart; closed-shell steps only)

CN1C=[CH:1][CH2:2]C(=O)C1=O>>C[N+]1=C[CH2:1][CH:2]=C([O-])C1=O
broken C2-H3; formed C1-H3
barrier 52.3 ± 0.6 kcal/mol   reaction energy +39.6 ± 0.6 kcal/mol

C[N:1]1C=C[CH2:2]C(=O)[C:3]1=O>>C/[N:1]=C/C=[CH:2]\C(=O)[CH:3]=O
broken N1-C3, C2-H4; formed C3-H4
barrier 61.1 ± 0.7 kcal/mol   reaction energy +30.0 ± 0.6 kcal/mol

O=[C:4]1C(=[O:3])CC=C[N:2]1[CH3:1]>>O=[C:4]=C(C/C=C\[N:2]=[CH2:1])[OH:3]
broken C1-H5, N2-C4; formed O3-H5
barrier 79.9 ± 0.6 kcal/mol   reaction energy +49.0 ± 0.6 kcal/mol

C[N:1]1C=[CH:2]CC(=[O:3])[C:4]1=O>>C/[N:1]=C/[CH:2]1CC(=[C:4]=O)[O:3]1
broken N1-C4; formed C2-O3
barrier 95.6 ± 0.7 kcal/mol   reaction energy +66.2 ± 0.6 kcal/mol

CN1C=C[CH2:1][C:2](=[O:3])[C:4]1=O>>CN1C=C[CH:1]=[CH:2][O:3][C:4]1=O
broken C1-H5, C2-C4; formed C2-H5, O3-C4
barrier 108.8 ± 0.6 kcal/mol   reaction energy +8.4 ± 0.6 kcal/mol


CC(C[CH:2]=[CH2:1])S[NH2:3]>>C[C@H]1C[C@H:2]([CH3:1])[NH:3]S1
broken N3-H4; formed C1-H4, C2-N3
barrier 56.8 ± 0.5 kcal/mol   reaction energy -15.1 ± 0.5 kcal/mol

CC(C[CH:2]=[CH2:1])S[NH2:3]>>CC1C[CH2:2][CH2:1][NH:3]S1
broken N3-H4; formed C1-N3, C2-H4
barrier 63.4 ± 0.5 kcal/mol   reaction energy -16.0 ± 0.5 kcal/mol

CC(C[CH:2]=[CH2:1])S[NH2:3]>>C[C@@H]1C[C@H:2]([CH3:1])[NH:3]S1
broken N3-H4; formed C1-H4, C2-N3
barrier 78.0 ± 0.5 kcal/mol   reaction energy -14.9 ± 0.5 kcal/mol


C=C=N/[N:1]=C(\[SiH3])[OH:2]>>C=C=N[NH:1]C([SiH3])=[O:2]
broken O2-H3; formed N1-H3
barrier 35.8 ± 0.5 kcal/mol   reaction energy -4.9 ± 0.5 kcal/mol

C=C=[N:1]/[N:2]=[C:3](/O)[SiH3:4]>>C=C=[N:1][SiH3:4].O[C:3]#[N:2]
broken N1-N2, C3-Si4; formed N1-Si4
barrier 45.5 ± 0.8 kcal/mol   reaction energy -15.1 ± 0.5 kcal/mol

C=C=[N:1]/N=[C:2](/O)[SiH3:3]>>C=[C-][N+:1]1=N[CH:2](O)[SiH2:3]1
broken Si3-H4; formed N1-Si3, C2-H4
barrier 70.7 ± 0.6 kcal/mol   reaction energy +30.9 ± 0.5 kcal/mol


CS[C:3]1=C[NH:4]C1.Clc1cnc[cH:2][cH:1]1>>CS[C@:3]1([C@H:2]2C=NC=C(Cl)[CH2:1]2)C=[N:4]C1
broken N4-H5; formed C1-H5, C2-C3
barrier 44.1 ± 0.9 kcal/mol   reaction energy +1.4 ± 0.9 kcal/mol

CS[C:3]1=C[NH:4]C1.Clc1cnc[cH:2][cH:1]1>>CS[C@@:3]1([C@H:1]2C(Cl)=CN=C[CH2:2]2)C=[N:4]C1
broken N4-H5; formed C1-C3, C2-H5
barrier 44.2 ± 1.0 kcal/mol   reaction energy +0.3 ± 0.9 kcal/mol


CC(=C(C(C)C)[CH2:2][SiH3:3])[CH3:1]>>CC(C(C(C)C)=[CH2:2])=[CH2:1].[SiH4:3]
broken C1-H4, C2-Si3; formed Si3-H4
barrier 60.4 ± 0.6 kcal/mol   reaction energy +30.1 ± 0.6 kcal/mol

CC(=C(C[SiH3:2])C(C)C)[CH3:1]>>CC1=C(C(C)C)C[SiH2:2][CH2:1]1.[H:3][H:4]
broken C1-H3, Si2-H4; formed C1-Si2, H3-H4
barrier 75.2 ± 0.6 kcal/mol   reaction energy +8.8 ± 0.6 kcal/mol

CC(C)[C:2](=[C:1](C)C)[CH2:3][SiH3:4]>>CC(C)[C:2]1([SiH3:4])[C:1](C)(C)[CH2:3]1
broken C3-Si4; formed C1-C3, C2-Si4
barrier 75.5 ± 2.2 kcal/mol   reaction energy +6.8 ± 0.6 kcal/mol

CC(=C(C[SiH3])[CH:2](C)[CH3:3])[CH3:1]>>CC(/C(C[SiH3])=[CH:2]/C)=[CH2:1].[CH4:3]
broken C1-H4, C2-C3; formed C3-H4
barrier 77.8 ± 0.6 kcal/mol   reaction energy +15.6 ± 0.6 kcal/mol

CC(=C(C[SiH3])[CH:2](C)[CH3:3])[CH3:1]>>CC(/C(C[SiH3])=[CH:2]\C)=[CH2:1].[CH4:3]
broken C1-H4, C2-C3; formed C3-H4
barrier 85.5 ± 0.6 kcal/mol   reaction energy +18.8 ± 0.6 kcal/mol

CC(C)C(C[SiH3])=[C:2]([CH3:1])[CH3:3]>>CC(C)C(C[SiH3])=[C:2]=[CH2:1].[CH4:3]
broken C1-H4, C2-C3; formed C3-H4
barrier 106.8 ± 2.1 kcal/mol   reaction energy +30.8 ± 0.6 kcal/mol


N#Cc1c(Cl)oc(=[NH:2])[nH:1]1>>N#Cc1c(Cl)oc([NH2:2])[n:1]1
broken N1-H3; formed N2-H3
barrier 51.3 ± 0.6 kcal/mol   reaction energy -11.8 ± 0.6 kcal/mol

N#Cc1c(Cl)[o:3][c:2](=N)[nH:1]1>>N#C/C(C(Cl)=[O:3])=[N:1]/[CH:2]=N
broken N1-H4, C2-O3; formed C2-H4
barrier 72.0 ± 0.6 kcal/mol   reaction energy +12.6 ± 0.6 kcal/mol


ClC1C[CH:1]=N[CH2:2]1.F[C:3]1=[CH:4]OO1>>F[C@H:3]1OO[C@@H:4]1[C@@H:1]1C[C@@H](Cl)[CH:2]=N1
broken C2-H5; formed C1-C4, H5-C3
barrier 34.3 ± 0.8 kcal/mol   reaction energy -42.6 ± 0.8 kcal/mol


C1C[C:2]2=[C:3](C2)N1.C=NN(O)C[CH3:1]>>C=NN(O)C[CH2:1][CH:2]1CCN[C:3]C1
broken C1-H4, C2-C3; formed C1-C2, H4-C2
barrier 60.4 ± 0.8 kcal/mol   reaction energy -48.9 ± 0.8 kcal/mol